Calculated relative energies of isomers, kJ/mol (electronic energies, gas phase; best shapes found; from a machine-learned potential, ±2 kJ/mol)

CC(=N)C(=S)CS  0
C=C/N=C(/S)CS  38
N=C1CC1(S)CS  110
C=C1NC1(S)CS  133

CC1(N)C(=S)CNC1=S  0
CC1(N)C(=S)CN=C1S  36
C/C(N)=C(/S)NC=C=S  161
C[C@@]12N[C@]1([S-])[NH2+]CC2=S  172